Loss of acetylene, calculated (electronic energies, gas phase; products apart; closed-shell steps only)

(barrier, reaction energy; kJ/mol)
C=CC(C)(C(=C)O)C(=S)CC → C#C.C=C(O)/C(C)=C(\S)CC: 281 ± 3, 163 ± 3
C=CC(N)/C(C)=C(\O)S → C#C.C/C(=C\N)C(O)S: 328 ± 3, 176 ± 3
C=CC/C(COCC)=C(\C)N → C#C.C=C(COCC)C(C)N: 330 ± 3, 191 ± 3
C#CC(C)(C)CCC → C#C.CCC=C(C)C: 422 ± 1, 110 ± 1